Calculated start, saddle point and product (gas phase, electronic energies; machine-learned potential, ±1.3 kcal/mol)

CCC(C)ONS → CCC(C)O.N=S

Start (Å)
C 2.17 0.05 -0.08
C 0.98 0.95 -0.35
C -0.33 0.39 0.17
C -1.49 1.35 0.01
O -0.56 -0.81 -0.58
N -1.56 -1.59 0.09
S -0.87 -2.81 1.07
H 2.28 -0.13 0.99
H 2.05 -0.91 -0.56
H 3.09 0.50 -0.44
H 0.87 1.12 -1.43
H 1.13 1.93 0.11
H -0.21 0.10 1.22
H -2.42 0.87 0.30
H -1.34 2.23 0.64
H -1.57 1.67 -1.02
H -2.07 -2.02 -0.67
H -0.18 -3.51 0.14

Saddle point (Å), 37.5 kcal/mol above the start
C 2.14 -0.30 0.02
C 1.07 0.72 -0.34
C -0.32 0.37 0.18
C -1.36 1.41 -0.14
O -0.71 -0.88 -0.48
N -1.89 -1.50 0.31
S -0.95 -2.84 1.00
H 2.16 -0.48 1.09
H 1.98 -1.25 -0.47
H 3.12 0.06 -0.29
H 1.01 0.86 -1.42
H 1.32 1.69 0.09
H -0.29 0.14 1.24
H -2.34 1.08 0.19
H -1.11 2.34 0.38
H -1.39 1.61 -1.21
H -2.40 -1.89 -0.49
H -0.11 -1.77 -0.06

Product (Å), -7.3 kcal/mol from the start
C 2.22 -0.30 -0.17
C 1.17 0.76 -0.46
C -0.22 0.36 0.02
C -1.26 1.42 -0.28
O -0.67 -0.83 -0.64
N -2.67 -2.11 1.14
S -1.52 -2.99 1.74
H 2.26 -0.53 0.89
H 2.01 -1.23 -0.71
H 3.21 0.03 -0.48
H 1.12 0.96 -1.53
H 1.44 1.69 0.04
H -0.19 0.18 1.10
H -2.23 1.13 0.09
H -0.98 2.37 0.18
H -1.33 1.57 -1.36
H -2.27 -1.54 0.37
H -0.13 -1.56 -0.33

Changing bonds at start, saddle and product (Å; atoms numbered as listed): O5–N6 1.43, 1.55, 2.97; S7–H18 1.35, 1.73, 2.87; O5–H18 2.82, 1.15, 0.96